Loss of water: 6 computed examples (electronic energies, gas phase; products apart; closed-shell steps only; from a machine-learned potential, ±0.5 kcal/mol)

(reaction energy, barrier; kcal/mol)
CCN(O)CCN → C/C=N\CCN.O: -21.9, 64.2
CC(C)=C(O)/C(O)=C\O → CC(C)=C=C(O)C=O.O: +17.9, 44.6
CC1(O)CSSC1=O → C=C1CSSC1=O.O: +16.9, 73.9
OC1CCC(F)=C1S → FC1=CCC=C1S.O: +11.5, 65.0
CC/C(=C/C(N)O)NP → CCC(/C=C/N)=N\P.O: +8.9, 28.0
O=C(NS)C(O)O → O.[O-]/C(=C\O)N=[SH+]: +38.7, 42.4